[1,3] shift of a group: 15 computed examples (gas phase, no zero-point energy; closed-shell steps only)

barrier, reaction energy in kJ/mol
C[C@@H]1C[C@H]1[CH+]CC(=O)O | [CH2+][C@@H]1[C@@H](C)[C@H]1CC(=O)O | 35 ± 2 | 23 ± 2
C=C=NOC(=C)C(C)Cl | C=C(OCC#N)C(C)Cl | 54 ± 9 | -230 ± 3
CNC(C)OC#N | CNC(C)N=C=O | 57 ± 2 | -84 ± 2
NC1=COCN1O | NC1=NCOC1O | 111 ± 9 | -233 ± 2
O=C=C(C=O)CCl | C=C(C=O)C(=O)Cl | 154 ± 2 | -20 ± 2
CC#COP(N)CC | CCP(N)C(C)=C=O | 172 ± 2 | -77 ± 2
C=C=C1[C@@H](C(C)=O)[C@@H]1C | C=C=C1C=C(C)OC1C | 179 ± 8 | -85 ± 2
CO/C(=C\Cl)CSC | C=C(OC)C(Cl)SC | 225 ± 2 | -9 ± 2
CC1(OCCO)COC=C1O | C[C@@]1(OCCO)C[C@]1(O)C=O | 249 ± 9 | 18 ± 2
FCc1cnc[nH]1 | C=C1NC=NC1F | 267 ± 2 | 65 ± 2
CN1[SiH2]COC12COC=N2 | CN1[SiH2]COC2N=C1CO2 | 271 ± 3 | 66 ± 3
CC1NCCC1=C=O | C/C=C1/CCNC1=O | 274 ± 2 | -110 ± 2
CCC(=O)C#CSC | CCC#CC(=O)SC | 303 ± 2 | -26 ± 2
CCCC#CBr | C=C=C(Br)CC | 339 ± 9 | -30 ± 2
N=C1CCNC(F)C1 | C=C1CCNC(F)N1 | 366 ± 2 | 30 ± 2